Easiest reactions found, calculated (gas phase, no zero-point energy; products apart; ±0.6 kcal/mol)

Start: C/C=C\ONCNS

| product | barrier (kcal/mol) | reaction energy (kcal/mol) | kind |
|---|---|---|---|
| CCC=O.N=CNS | 31 | -36 |  |
| C/C=C\OC(N)NS | 66 | -40 |  |
| CCC1ONCN1S | 72 | -12 |  |